Isomers by computed energy, kcal/mol (gas phase, electronic energies; best shapes found; ±0.4 kcal/mol)

ClC1=COCC1  0.0
O=CC1(Cl)CC1  3.3
ClCC1=COC1  23.3
ClC1[C]OCC1  39.5
ClC1=C[OH+]C[CH-]1  74.0

C=C1CNC(N)(CC)C1  0.0
NCC1CNC2(CC2)C1  13.9
C=CC(N)CC(=C)CN  19.2
C=C(CN)CC1(N)CC1  20.5

C[C@H]1CCN[C@H]1O  0.0
CC(C=O)CCN  6.5
C/C(=C/O)CCN  9.9
CC1(CO)CCN1  20.4

COCC(=N)F  0.0
NC1(F)COC1  6.8
[CH2-][OH+]CC(=N)F  83.4
[NH3+]C1(F)[CH-]OC1  87.4